Computed reactions, easiest found (gas phase, electronic energies; products apart; closed-shell steps only)

Reactions of NC#CN1CC1=O

| product | barrier (kcal/mol) | reaction energy (kcal/mol) | kind |
|---|---|---|---|
| C=C([O-])N=C=C=[NH2+] | 13.2 ± 0.5 | 8.8 ± 2.1 | ring opening |
| C=NC#CN.[C-]#[O+] | 24.3 ± 0.5 | -14.7 ± 0.5 | retro-[2+1] cycloaddition |
| NC#C/N=C/C=O | 52.7 ± 0.5 | -22.9 ± 0.5 |  |
| N=C=C1N2CC12O | 63.5 ± 0.5 | 15.1 ± 0.5 |  |

* * *

Reactions of CC=C=C=C(N)COC

| product | barrier (kcal/mol) | reaction energy (kcal/mol) | kind |
|---|---|---|---|
| C=C(N)C=C=CC.C=O | 53.5 ± 0.6 | 0.5 ± 0.6 | loss of formaldehyde |
| C=CC#CC(N)COC | 66.1 ± 0.6 | -0.1 ± 0.6 | [1,5] hydrogen shift |

* * *

Reactions of CC1=C(CCl)SCCN1

| product | barrier (kcal/mol) | reaction energy (kcal/mol) | kind |
|---|---|---|---|
| C=C.CC(=N)C(=S)CCl | 54.7 ± 0.7 | 36.4 ± 0.6 | retro-[4+2] cycloaddition |
| C/C(=C\CCl)NCC=S | 77.2 ± 0.6 | 20.7 ± 0.6 |  |
| CC/N=C(/C)C(=S)CCl | 82.4 ± 0.6 | 18.1 ± 0.6 |  |
| CC(=C=CCl)NCCS | 84.8 ± 0.6 | 34.9 ± 0.6 |  |
| C=N/C(C)=C(/CCl)SC | 103.2 ± 0.6 | 21.6 ± 0.6 |  |

* * *

Reactions of C[C@H]1N[C@@H]2CN2[C@@H]1P

| product | barrier (kcal/mol) | reaction energy (kcal/mol) | kind |
|---|---|---|---|
| CC1C=NC=CN1.P | 50.8 ± 2.1 | 1.1 ± 0.6 |  |
| C=C[C@@H](P)N1C[C@H]1N | 74.2 ± 0.6 | 13.3 ± 0.6 |  |
| C[C@H]1N=CCN[C@@H]1P | 78.4 ± 0.6 | -15.5 ± 0.6 |  |

* * *

Reactions of CN1CCC2=CC1(O)CN2

| product | barrier (kcal/mol) | reaction energy (kcal/mol) | kind |
|---|---|---|---|
| C=C1C=C(O)CN1.C=NC | 18.0 ± 0.7 | -16.7 ± 0.7 | retro-[4+2] cycloaddition |
| C=C1CCN(C)C(=O)CN1 | 35.5 ± 0.7 | -56.0 ± 0.7 |  |
| CN1CCC2=NCC1(O)C2 | 66.4 ± 2.2 | -16.5 ± 0.7 | [1,3] hydrogen shift |

* * *

Reactions of C=CC(O)C/C=C\S

| product | barrier (kcal/mol) | reaction energy (kcal/mol) | kind |
|---|---|---|---|
| O[C@H]1CC[C@@H](C=S)C1 | 36.4 ± 0.6 | -17.1 ± 0.6 |  |
| C=CC(S)C/C=C\O | 39.6 ± 0.6 | 0.5 ± 0.6 | [3,3] sigmatropic shift |
| O[C@H]1CC[C@H](C=S)C1 | 39.9 ± 0.6 | -16.6 ± 0.6 |  |
| OC1CC=CSCC1 | 57.5 ± 0.6 | -17.9 ± 0.6 |  |
| C=CC=S.C=CCO | 61.4 ± 2.1 | 23.4 ± 0.6 |  |
| C=CC(O)CCC=S | 63.6 ± 0.6 | 2.3 ± 0.6 | [1,3] hydrogen shift |
| OC1=CCC(S)CC1 | 66.9 ± 0.6 | -26.1 ± 0.6 |  |
| C/C=C\O.C=C=CS | 69.2 ± 0.6 | 34.6 ± 0.6 |  |
| C=C=CO.C=CCS | 72.4 ± 0.6 | 39.1 ± 0.6 |  |

* * *

Reactions of CC1=NC=C(N)C1C(C)C

| product | barrier (kcal/mol) | reaction energy (kcal/mol) | kind |
|---|---|---|---|
| CC1=C(C(C)C)C(N)C=N1 | 35.5 ± 0.7 | 6.2 ± 0.7 | [1,5] hydrogen shift |
| CC1=CC(N)(C(C)C)C=N1 | 50.8 ± 0.7 | 6.5 ± 0.7 | [1,5] shift of a group |
| CC(C)[C@H]1C(=N)C=N[C@H]1C | 87.4 ± 0.7 | 4.5 ± 0.7 | [1,5] hydrogen shift |

* * *

Reactions of CCC1CCCC(=O)C1=O

| product | barrier (kcal/mol) | reaction energy (kcal/mol) | kind |
|---|---|---|---|
| C=C.O=C1CCCC=C1O | 55.1 ± 0.4 | 22.3 ± 0.4 | loss of ethylene |
| CC/C=C/CCC(=O)C=O | 73.5 ± 0.4 | 21.9 ± 0.5 |  |
| C=CCC(=O)/C(O)=C/CC | 73.6 ± 0.4 | 18.3 ± 0.4 |  |
| C=CCC(CC)C(O)=C=O | 75.6 ± 0.5 | 43.1 ± 0.4 |  |
| CCC1=C(O)C(=O)CCC1 | 76.4 ± 0.4 | -7.4 ± 0.4 |  |
| CC[C@H]1CC[C@@H](C=O)C1=O | 76.5 ± 0.5 | -0.9 ± 0.4 |  |
| CCC1CCC=C(O)C1=O | 78.8 ± 0.4 | -4.0 ± 0.4 |  |
| CC[C@H]1C[C@@H]2C[C@]2(O)C1=O | 95.2 ± 2.0 | 12.8 ± 0.4 |  |